Loss of hydrogen fluoride, calculated barrier and reaction energy (gas phase, electronic energies; products apart; closed-shell steps only; ±0.6 kcal/mol)

(barrier, reaction energy; kcal/mol)
C[C@H]1CON=C(F)[C@@H]1C → CC1=C=NOCC1C.F: 95, 55
NCC[C@H](O)[C@H](O)F → F.NCCC(O)C=O: 46, 12
Cc1ccc(C[C@H](O)[C@H](O)F)cc1 → Cc1ccc(CC(O)C=O)cc1.F: 47, 12
C=C[C@H](O)[C@@H](O)CCF → C=C[C@H](O)[C@@H](O)C=C.F: 66, 15
C#CCC[C@H](O)[C@H](O)C(F)F → C#CCCC(O)/C(O)=C/F.F: 76, 19
CC1(F)CN1O → C=C1CN1O.F: 71, 28